Calculated reaction path (gas phase, no zero-point energy; machine-learned potential, ±0.6 kcal/mol)

CNC(C)(C[SiH3])COC → CN(C)C(C)(CO)C[SiH3]

26
reactant, positions in Å
C -0.83 -2.21 0.79
N -0.42 -1.17 -0.13
C -0.11 0.13 0.47
C -1.17 0.64 1.45
C 1.26 0.03 1.15
Si 2.48 -1.07 0.22
C 0.01 1.11 -0.69
O -1.22 1.16 -1.37
C -1.15 1.99 -2.52
H -0.05 -2.37 1.54
H -1.77 -2.00 1.32
H -0.95 -3.15 0.24
H -1.15 -1.03 -0.83
H -0.89 1.63 1.81
H -1.24 -0.02 2.32
H -2.14 0.70 0.97
H 1.69 1.02 1.30
H 1.15 -0.39 2.16
H 2.55 -0.74 -1.21
H 3.82 -0.83 0.80
H 2.18 -2.50 0.39
H 0.80 0.79 -1.37
H 0.27 2.11 -0.30
H -0.41 1.61 -3.22
H -0.88 3.01 -2.24
H -2.13 1.99 -2.98

26
transition state, 77.9 kcal/mol above the reactant
C -0.77 -1.88 0.44
N -0.88 -0.56 -0.16
C -0.31 0.60 0.52
C -1.24 1.02 1.66
C 1.10 0.34 1.05
Si 2.44 -0.32 -0.10
C -0.32 1.71 -0.60
O -1.20 1.35 -1.57
C -0.52 -0.46 -2.15
H 0.27 -2.12 0.63
H -1.33 -1.95 1.37
H -1.17 -2.61 -0.26
H -1.85 -0.32 -0.36
H -0.83 1.91 2.16
H -1.35 0.24 2.41
H -2.22 1.29 1.26
H 1.48 1.30 1.42
H 1.07 -0.31 1.93
H 2.73 0.59 -1.23
H 3.67 -0.47 0.71
H 2.09 -1.64 -0.65
H 0.71 1.82 -0.98
H -0.60 2.66 -0.12
H -0.30 -1.51 -2.00
H 0.37 0.09 -2.44
H -1.34 -0.32 -2.84

26
product, 0.3 kcal/mol relative to the reactant
C -1.25 -1.78 0.26
N -0.93 -0.55 -0.45
C -0.31 0.50 0.39
C -1.21 0.76 1.60
C 1.11 0.20 0.92
Si 2.62 -0.14 -0.16
C -0.28 1.78 -0.45
O -1.54 2.04 -1.03
C -0.21 -0.88 -1.67
H -0.37 -2.29 0.65
H -1.94 -1.59 1.07
H -1.74 -2.46 -0.44
H -1.94 1.17 -1.16
H -0.87 1.65 2.11
H -1.18 -0.07 2.31
H -2.24 0.92 1.28
H 1.40 1.07 1.53
H 1.06 -0.63 1.64
H 2.63 0.64 -1.41
H 3.81 0.24 0.63
H 2.74 -1.57 -0.49
H 0.49 1.72 -1.22
H -0.03 2.62 0.20
H 0.71 -1.46 -1.49
H 0.05 0.01 -2.23
H -0.86 -1.49 -2.30

Bond lengths, start to saddle to product (Å; atoms in order): N2–H13 1.01, 1.01, 2.11; O8–C9 1.41, 2.01, 3.27; N2–C9 4.02, 2.02, 1.46; O8–H13 2.26, 2.16, 0.97


CC(N)/C(F)=C/CCO → C=C[C@H](F)[C@H](C)N.C=O (loss of formaldehyde)

21
reactant, positions in Å
C -1.27 -0.85 -2.46
C 0.01 -0.40 -1.77
N 0.87 -1.55 -1.53
C -0.31 0.28 -0.47
F -0.91 1.47 -0.68
C -0.11 -0.16 0.77
C -0.46 0.58 2.02
C 0.79 0.98 2.79
O 1.59 1.89 2.06
H -1.95 -0.01 -2.58
H -1.75 -1.63 -1.87
H -1.04 -1.25 -3.45
H 0.49 0.37 -2.40
H 0.97 -2.08 -2.39
H 1.79 -1.26 -1.24
H 0.36 -1.14 0.85
H -1.08 -0.06 2.66
H -1.04 1.47 1.78
H 0.52 1.48 3.71
H 1.36 0.08 3.05
H 1.68 1.55 1.17

21
transition state, 50.6 kcal/mol above the reactant
C -0.95 -0.68 -2.35
C 0.26 -0.15 -1.60
N 1.20 -1.24 -1.35
C -0.13 0.43 -0.26
F -0.86 1.60 -0.43
C -0.54 -0.37 0.83
C -0.93 0.24 2.01
C 0.84 0.93 2.49
O 1.48 1.39 1.47
H -1.71 0.10 -2.45
H -1.39 -1.52 -1.80
H -0.67 -1.02 -3.34
H 0.69 0.67 -2.17
H 1.39 -1.73 -2.21
H 2.08 -0.87 -1.01
H -0.15 -1.38 0.83
H -1.17 -0.38 2.86
H -1.45 1.18 1.94
H 0.41 1.67 3.17
H 1.23 0.03 2.98
H 0.88 0.84 0.39

21
product, 19.1 kcal/mol relative to the reactant
C -1.14 -0.72 -2.08
C 0.18 -0.09 -1.66
N 1.22 -1.12 -1.62
C 0.12 0.53 -0.26
F -0.68 1.67 -0.34
C -0.40 -0.39 0.79
C -1.43 -0.11 1.59
C 1.43 1.17 2.96
O 2.33 1.28 2.16
H -1.94 0.01 -2.01
H -1.38 -1.56 -1.43
H -1.08 -1.07 -3.11
H 0.41 0.73 -2.34
H 1.21 -1.65 -2.48
H 2.14 -0.70 -1.55
H 0.12 -1.33 0.86
H -1.76 -0.81 2.33
H -1.96 0.83 1.50
H 0.68 1.96 3.09
H 1.32 0.27 3.58
H 1.12 0.86 0.01

Bond lengths, start to saddle to product (Å; atoms in order): C7–C8 1.52, 1.96, 3.41; O9–H21 0.96, 1.35, 2.50; C4–H21 2.88, 1.27, 1.09


C#CC(CCCl)C(C)=N → C=C=CCCCl.CC#N

19
reactant, positions in Å
C 0.98 -1.28 2.38
C 0.67 -0.59 1.44
C 0.26 0.22 0.30
C 0.08 -0.67 -0.95
C 1.36 -1.38 -1.36
Cl 2.59 -0.21 -1.93
C -1.02 1.00 0.59
C -1.40 2.02 -0.45
N -1.75 0.86 1.61
H 1.27 -1.87 3.21
H 1.05 0.94 0.08
H -0.27 -0.06 -1.78
H -0.68 -1.43 -0.74
H 1.17 -2.06 -2.19
H 1.80 -1.92 -0.54
H -2.20 2.65 -0.06
H -1.75 1.54 -1.36
H -0.54 2.64 -0.72
H -1.36 0.14 2.22

19
transition state, 43.2 kcal/mol above the reactant
C 0.28 -0.90 2.51
C 0.77 -0.60 1.39
C 0.55 0.10 0.23
C 0.22 -0.68 -1.02
C 1.44 -1.34 -1.65
Cl 2.60 -0.12 -2.23
C -1.15 1.00 0.80
C -1.46 1.94 -0.31
N -1.65 0.72 1.86
H 0.51 -1.48 3.39
H 1.17 0.98 0.07
H -0.23 -0.03 -1.77
H -0.50 -1.47 -0.77
H 1.16 -1.95 -2.51
H 1.97 -1.96 -0.92
H -2.29 2.57 -0.02
H -1.73 1.39 -1.21
H -0.59 2.55 -0.54
H -0.79 -0.20 2.45

19
product, 1.9 kcal/mol relative to the reactant
C 0.26 -0.80 2.48
C 0.63 -0.43 1.28
C 1.00 -0.06 0.08
C 0.58 -0.80 -1.16
C 1.76 -1.42 -1.90
Cl 2.86 -0.15 -2.54
C -2.33 1.46 1.23
C -1.93 2.05 -0.04
N -2.65 1.00 2.24
H 0.85 -1.50 3.05
H 1.65 0.79 -0.04
H 0.06 -0.13 -1.85
H -0.10 -1.61 -0.89
H 1.43 -1.99 -2.76
H 2.36 -2.04 -1.25
H -2.55 2.91 -0.26
H -2.04 1.31 -0.83
H -0.89 2.35 0.01
H -0.65 -0.41 2.92

Changing bonds at start, saddle and product (Å; atoms numbered as listed): C3–C7 1.53, 2.01, 3.84; N9–H19 1.02, 1.39, 2.54; C1–H19 2.74, 1.28, 1.08